Partners for ClC/C=C/c1ccccc1: lowest calculated barriers found (gas phase, electronic energies; relative to separate molecules; closed-shell steps only; ±0.9 kcal/mol)

- ozone → ClC[C@H]1OOO[C@@H]1c1ccccc1 (barrier 0.5 kcal/mol, reaction energy -55.7 kcal/mol)
- phosphaethene → ClC[C@H]1C=C2C=CC=C[C@H]2CP1 (barrier 11.8 kcal/mol, reaction energy -17.8 kcal/mol)
- hydrazoic acid → ClC[C@H]1NN=N[C@@H]1c1ccccc1 (barrier 21.6 kcal/mol, reaction energy -23.4 kcal/mol)
- hydrogen bromide → ClCC(Br)/C=C1/C=CC=CC1 (barrier 28.9 kcal/mol, reaction energy +10.1 kcal/mol)
- vinyl alcohol → O[C@H]1C[C@H](CCl)C=C2C=CC=C[C@@H]21 (barrier 30.4 kcal/mol, reaction energy -12.3 kcal/mol)
- methanethiol → CSC(/C=C1/C=CC=CC1)CCl (barrier 42.4 kcal/mol, reaction energy +8.3 kcal/mol)
- ethanol → CCOC(CCl)Cc1ccccc1 (barrier 54.5 kcal/mol, reaction energy -16.0 kcal/mol)
- water → OC(CCl)Cc1ccccc1 (barrier 58.2 kcal/mol, reaction energy -13.2 kcal/mol)